Easiest reactions found, calculated (electronic energies, gas phase; closed-shell steps only; machine-learned potential)

Reactions of C=C1CON(C)/C(=C/Cl)C1=S
- C=C1COC(Cl)/C(=N\C)C1=S: energy change -37 ± 1 kcal/mol, barrier 41 ± 2 kcal/mol  ([1,3] shift of a group)
- C=C(C=O)C(=S)/C(CCl)=N/C: energy change -38 ± 1 kcal/mol, barrier 43 ± 1 kcal/mol
- C=N/C(=C/Cl)C(=S)C(=C)CO: energy change -25 ± 1 kcal/mol, barrier 64 ± 1 kcal/mol
- CN1OC[C@@]23C[C@H](Cl)[C@@]12C3=S: energy change 31 ± 1 kcal/mol, barrier 86 ± 2 kcal/mol